Partners for CC=C=O: lowest calculated barriers found (electronic energies, gas phase; reactants and products apart)

| partner | products | barrier (kJ/mol) | reaction energy (kJ/mol) |
|---|---|---|---|
| methylenetrimethylphosphorane | C/C=C1/CP(C)(C)(C)O1 | -16 ± 3 | -153 ± 3 |
| formaldehyde oxide | C/C=C1\OCOO1 | -13 ± 1 | -228 ± 1 |
| ozone | CC1OOOC1=O | 20 ± 1 | -307 ± 1 |
| nitrone | C/C=C1\OCN(C)O1 | 24 ± 2 | -95 ± 2 |
| nitric acid | CCC(=O)O[N+](=O)[O-] | 41 ± 2 | -127 ± 2 |
| hydroxyborane | BC(C)C(=O)O | 41 ± 2 | -21 ± 2 |
| acetic acid | C/C=C(/O)OC(C)=O | 43 ± 1 | -43 ± 1 |
| formic acid | C/C=C(\O)OC=O | 43 ± 1 | -42 ± 1 |
| hydrogen bromide | CCC(=O)Br | 46 ± 2 | -131 ± 2 |
| performic acid | CC=O.O=CO.[C-]#[O+] | 59 ± 1 | -298 ± 1 |
| hydrogen chloride | CCC(=O)Cl | 68 ± 1 | -126 ± 2 |
| hydroxylamine | CCC(=O)[NH2+][O-] | 70 ± 2 | -28 ± 2 |
| methyl vinyl ether | CO[C@H]1CC(=O)[C@H]1C | 70 ± 2 | -101 ± 1 |
| 1,3-butadiene | C=C[C@H]1CC(=O)[C@@H]1C | 84 ± 1 | -106 ± 1 |
| 1-methoxybutadiene | C=C[C@H]1[C@@H](C)C(=O)[C@@H]1OC | 85 ± 2 | -77 ± 2 |
| phenol | C/C=C(\O)C1C=CC=CC1=O | 88 ± 2 | -11 ± 2 |
| pyrrole | C/C=C1\O[C@H]2C=C[C@@H]1N2 | 89 ± 3 | +36 ± 3 |
| hydrazoic acid | C/C=C1\NN=NO1 | 95 ± 3 | +6 ± 2 |
| furan | C/C=C1/O[C@H]2C=C[C@@H]1O2 | 98 ± 2 | +10 ± 2 |
| hydrazine | C/C=C(/O)NN | 98 ± 2 | -80 ± 2 |
| ammonia | C/C=C(/N)O | 102 ± 1 | -60 ± 1 |
| silane | CC([SiH3])C=O | 116 ± 1 | -128 ± 2 |
| imidazole | C/C=C(\O)C1C=NC=N1 | 125 ± 3 | -13 ± 3 |
| methylamine | CCC(=O)NC | 129 ± 2 | -182 ± 2 |
| methyl hydroperoxide | C/C=C(/O)OOC | 138 ± 1 | -67 ± 1 |
| hydrogen sulfide | CCC(=O)S | 141 ± 2 | -134 ± 1 |
| pyridine | C/C=C1\O[C@H]2C=C[C@@H]1C=N2 | 144 ± 3 | +42 ± 3 |
| methanol | C/C=C\O.C=O | 144 ± 1 | +6 ± 1 |
| hydrogen cyanide | C=CC(=O)C=N | 163 ± 2 | -49 ± 2 |
| trimethylphosphine | CC(C=O)CP(C)C | 229 ± 2 | -89 ± 2 |